Calculated relative energies of isomers, kcal/mol (electronic energies, gas phase; best shapes found; ±0.6 kcal/mol)

| isomer | energy |
|---|---|
| C[C@H]1CC[C@H](Br)CC1=N | 0.0 |
| CC1=C(N)CC(Br)CC1 | 1.9 |
| C[C@]1(Br)CC[C@@H]2C[C@@]21N | 13.0 |
| CC(=C=N)CCC(C)Br | 29.8 |